Lowest calculated barriers found (gas phase, no zero-point energy; relative to separate molecules; ±0.8 kcal/mol)

# CONC1=CC1.O=C1NNN1

| product | barrier (kcal/mol) | reaction energy (kcal/mol) |
|---|---|---|
| CONC1(OC2=NNN2)CC1 | 16.5 | -27.4 |
| CO/N=C1/CC1C1(O)NNN1 | 32.3 | -26.2 |
| CON(C1=CC1)C1(O)NNN1 | 42.4 | 2.3 |